Lowest calculated barriers found (electronic energies, gas phase; products apart; from a machine-learned potential, ±1.8 kJ/mol)

reaction, barrier, reaction energy (kJ/mol)
NCC(N)SN -> N=CCN.NS | 219 | 97
NCC(N)SN -> NSCC(N)N | 278 | -6
NCC(N)SN -> C=C(N)SN.N | 285 | 47